Calculated relative energies of isomers, kcal/mol (gas phase, no zero-point energy; best shapes found; from a machine-learned potential, ±0.7 kcal/mol)

isomer,energy
NC1=CC(=C=S)C(=O)NC1,0.0
N=C1CNC(=O)C(=C=S)C1,4.8
N/C(=C/C=C=S)CN=C=O,17.3
N=C/C(N)=C\C(=C=S)C=O,28.5
NC(C=C=C=S)CN=C=O,31.6